Retro-[4+2] cycloaddition, calculated (gas phase, no zero-point energy; products apart; closed-shell steps only)

(reaction energy, barrier; kcal/mol)
CCN1C=NC(C)CC1>>C/C=N\C=N\CC.C=C  42.9 ± 0.6  64.2 ± 0.7
CCC1=C=CSCO1>>C=O.CCC#CC=S  11.2 ± 0.6  27.8 ± 0.6
CO/N=C1/CN=COC1>>C=C=NOC.C=NC=O  46.5 ± 0.6  69.2 ± 0.7
C1N=NSCN1>>C=[NH+]C[S-].N#N  -16.6 ± 0.4  7.7 ± 0.4
O=C1C=C(S)CCC1>>C=C.C=C(S)C=C=O  55.4 ± 0.6  76.7 ± 0.6
CC1=C(C)N(S)C(C)OC1=O>>CC(=C=O)/C(C)=N/S.CC=O  38.7 ± 0.8  53.7 ± 0.8
CC[C@H]1C=C(Cl)C(=S)[C@@H](N)C1>>C=CN.CC/C=C/C(Cl)=C=S  51.0 ± 0.8  84.1 ± 2.1
OC1=C[C@H]2O[C@@H](S)[C@@H]1CS2>>O=CS.OC1=CCSC=C1  11.2 ± 0.7  37.2 ± 0.7
O=C1SC=C=CS1>>C#CC=S.O=C=S  -2.1 ± 0.5  30.6 ± 0.5
CC1NBCC=C1N>>B=N.C=C/C(N)=C\C  47.8 ± 0.6  72.0 ± 0.6